Loss of ammonia, calculated (gas phase, no zero-point energy; products apart; closed-shell steps only; ±3 kJ/mol)

reaction energy in kJ/mol
C[Si](C)(CCN)C(N)O | C[Si](C)(C=O)CCN.N | 54
C[C@]1(N)C[C@H](F)/C1=C\O | C=C1CC(F)/C1=C\O.N | 69
CCC(C)(N)O/C=C1/CO1 | C=C(CC)O/C=C1/CO1.N | 86
C[C@]12CC[C@H](C1)[C@@](N)(O)S2 | C[C@]12CC[C@H](C1)C(=O)S2.N | -1
C[C@](N)(Cl)[C@@H](N)CO | C=C(Cl)C(N)CO.N | 94
CC(N)([SiH3])CCN | C=CC(C)(N)[SiH3].N | 59
C/C(C#N)=C1\SC[C@H](N)[C@H]1C | CC1=CCS/C1=C(\C)C#N.N | 46
CN[C@]1(CF)CS[C@@]1(N)O | CNC1(CF)CSC1=O.N | 10
C/C(F)=C(/C)C(N)F | C=C(F)/C(C)=C/F.N | 90
CC(N)(O)C1=C(P)C1 | CC(=O)C1=C(P)C1.N | 27
C/C(=C/O)CCC(N)O | C/C(=C/O)CCC=O.N | 63
C[Si](C)(CCN)C(N)O | C=C[Si](C)(C)C(N)O.N | 66